Computed reactant, transition state and product (gas phase, no zero-point energy; ±1.3 kcal/mol)

F[C@@H]1C[C@]2(CO2)C1 → O=C[C@@H]1C[C@@H](F)C1

14
reactant, positions in Å
F -0.148 2.237 0.429
C -0.332 1.333 -0.607
C 0.876 0.386 -0.716
C 0.072 -0.619 0.100
C 0.473 -1.391 1.265
O 0.196 -2.020 -0.001
C -1.215 0.160 -0.148
H -0.630 1.896 -1.485
H 1.022 0.035 -1.737
H 1.810 0.760 -0.306
H -0.250 -1.597 2.043
H 1.514 -1.406 1.560
H -1.779 -0.270 -0.975
H -1.870 0.361 0.695

14
transition state, 61.1 kcal/mol above the reactant
F -0.421 2.451 0.358
C -0.254 1.475 -0.605
C 0.994 0.619 -0.305
C 0.059 -0.379 0.326
C 0.218 -1.706 0.942
O -0.714 -2.566 0.532
C -1.141 0.249 -0.312
H -0.330 1.952 -1.578
H 1.457 0.250 -1.224
H 1.759 1.068 0.327
H 0.382 -1.631 2.035
H 1.195 -2.054 0.535
H -1.446 -0.260 -1.230
H -2.021 0.394 0.316

14
product, -20.9 kcal/mol relative to the reactant
F -0.327 2.391 0.460
C -0.265 1.372 -0.482
C 0.975 0.506 -0.231
C 0.064 -0.457 0.594
C 0.294 -1.913 0.354
O -0.436 -2.618 -0.299
C -1.161 0.206 -0.063
H -0.401 1.827 -1.460
H 1.332 0.040 -1.148
H 1.796 0.997 0.283
H 0.150 -0.245 1.661
H 1.221 -2.327 0.794
H -1.500 -0.380 -0.915
H -2.005 0.463 0.570

Changing bonds at start, saddle and product (Å; atoms numbered as listed): C4–O6 1.41, 2.33, 2.39; C5–H11 1.08, 1.11, 2.12; C4–H11 2.20, 2.14, 1.09